Calculated relative energies of isomers, kcal/mol (gas phase, electronic energies; best shapes found)

CC1CNC(=O)NCO1  0.0
NCC1CC(=O)NCO1  8.2 ± 0.6
CC(CN)OCN=C=O  20.2 ± 0.6
C=NC(=O)OC(C)CN  20.4 ± 0.6

---

N/C=C1\CCCC1(F)P  0.0
N=C[C@@H]1CCC[C@@]1(F)P  1.2 ± 0.6
N[C@@H]1P[C@]2(F)CCC[C@@H]12  13.7 ± 0.6

---

C=C1SSC1=O  0.0
S=C1COC1=S  24.1 ± 0.4
S=C1SC12CO2  46.1 ± 0.4

---

CC(=N)C1(C)NCOC1=O  0.0
C=C(N)C1(C)NCOC1=O  2.6 ± 0.7
CC1=N[C@@]2(O)OCN[C@@]12C  22.7 ± 0.7
CC(=N)[C@@]1(C)N2CO[C@]21O  54.6 ± 0.7

---

CN=C(CBr)CBr  0.0
C/N=C\C(Br)CBr  3.0 ± 0.5
C=C(Br)N(C)CBr  5.7 ± 0.5
CN1CC1(Br)CBr  17.2 ± 0.5
CN(Br)C1(Br)CC1  29.9 ± 0.5
C=[N+](C)[C-](Br)CBr  33.4 ± 0.5

---

FC1=CC/C1=N\C=C=S  0.0
C=C(F)C(=C)N=C=C=S  7.9 ± 2.1
FC1=C(N=C=C=S)CC1  13.1 ± 2.1
FC1=CCC12N=C2C=S  16.9 ± 2.1